Isomers by computed energy, kcal/mol (gas phase, electronic energies; best shapes found; ±0.7 kcal/mol)

C=CC[C@](C)(SC)[Si@](C)(N)O  0.0
C=CC[C@@](C)(N[Si@@H](C)O)SC  11.9
CS[C@@]1(C)C[C@@H](C)N1[Si@@H](C)O  15.1
CSC1(C)C[CH-]C[NH+]1[SiH](C)O  83.0

---

CC(=O)C1=C(O)[C@@]2(Cl)C[C@H]2S1  0.0
C=C(O)C1=C(O)[C@@]2(Cl)C[C@H]2S1  16.7
C/C([O-])=C1/[S+]=CCC(Cl)=C1O  19.6

---

C=C(CC)C(=O)CN  0.0
CCC1(C)NCC1=O  7.2
C=C(CC)/C(O)=C\N  11.1
C=C(CC)C1(O)CN1  23.2
C/C=C1/CC1(O)CN  31.1

---

C=C1[C@@H](Cl)[C@H](C)SC1(C)C  0.0
C/C=C(\Cl)C1CSC1(C)C  13.2
C=C(/C(Cl)=C/C)C(C)(C)S  20.2
CC1CC(C(C)(C)S)=C1Cl  21.2

---

CCCC(N)OP=O  0.0
CC[C@@H]1[C@H](N)OP1O  17.8
CC[C@@H](P=O)[C@H](N)O  32.7

---

C=CC1(C(=C)C)CNC=N1  0.0
C=C(C)C12CNCN1C2=C  26.8
C#CC1(C(=C)C)CNCN1  28.7
C=NCN1C(=C)C1=C(C)C  50.0